Computed reactant, transition state and product (gas phase, no zero-point energy; from a machine-learned potential, ±2 kJ/mol)

C/C=C(\F)CC(O)=S → C/C=C(\F)CC(=O)S ([1,3] hydrogen shift)

15
reactant, positions in Å
C 1.294 -1.875 -1.241
C 0.948 -0.941 -0.129
C 0.343 0.229 -0.277
F -0.007 0.667 -1.508
C -0.032 1.204 0.785
C -1.517 1.454 0.865
O -2.210 0.319 0.736
S -2.211 2.899 1.126
H 1.024 -1.455 -2.206
H 2.361 -2.095 -1.245
H 0.768 -2.822 -1.118
H 1.189 -1.227 0.886
H 0.462 2.160 0.629
H 0.289 0.806 1.749
H -3.146 0.551 0.812

15
transition state, 123 kJ/mol above the reactant
C 1.359 -1.908 -1.234
C 0.982 -0.975 -0.131
C 0.371 0.190 -0.302
F 0.045 0.619 -1.541
C -0.040 1.168 0.741
C -1.533 1.292 0.846
O -2.295 0.291 0.711
S -2.427 2.687 1.194
H 1.111 -1.489 -2.205
H 2.427 -2.121 -1.210
H 0.836 -2.858 -1.125
H 1.203 -1.255 0.890
H 0.390 2.148 0.542
H 0.323 0.833 1.714
H -3.198 1.252 0.978

15
product, -9 kJ/mol relative to the reactant
C 1.593 -1.839 -1.240
C 1.085 -0.958 -0.146
C 0.365 0.142 -0.331
F 0.039 0.545 -1.579
C -0.181 1.059 0.701
C -1.699 0.971 0.802
O -2.321 -0.045 0.669
S -2.449 2.541 1.194
H 1.368 -1.420 -2.217
H 2.671 -1.971 -1.158
H 1.138 -2.827 -1.177
H 1.296 -1.225 0.879
H 0.113 2.088 0.489
H 0.218 0.789 1.679
H -3.680 2.028 1.303

Bond lengths, start to saddle to product (Å; atoms in order): O7-H15 0.97, 1.35, 2.56; S8-H15 2.55, 1.64, 1.34